Lowest calculated barriers found (gas phase, no zero-point energy; products apart; closed-shell steps only; from a machine-learned potential)

**C[C@@H](C=O)[C@@]1(C)CN1**
→ C/C=C(\C)CNC=O: Ea = 209 ± 2 kJ/mol, energy change -100 ± 2 kJ/mol
→ C/C=C/O.CC1=NC1: Ea = 218 ± 2 kJ/mol, energy change 154 ± 2 kJ/mol
→ C/C=C\O.C=C1CN1: Ea = 292 ± 2 kJ/mol, energy change 187 ± 2 kJ/mol
→ C/C(=C/O)C1(C)CN1: Ea = 315 ± 2 kJ/mol, energy change 8 ± 2 kJ/mol
→ C[C@H]1[C@H](O)N2C[C@]12C: Ea = 317 ± 3 kJ/mol, energy change 50 ± 2 kJ/mol
→ C=C(CN)C(C)C=O: Ea = 358 ± 2 kJ/mol, energy change -31 ± 2 kJ/mol

---

**C[C@@H](N)C[C@@H](CO)CSCl**
→ C[C@@H](N)C[C@H](C=S)CO.Cl: Ea = 255 ± 3 kJ/mol, energy change 51 ± 3 kJ/mol
→ CC(N)C/C(=C\S)CO.Cl: Ea = 270 ± 9 kJ/mol, energy change 50 ± 3 kJ/mol
→ C=C(CSCl)CC(C)N.O: Ea = 297 ± 3 kJ/mol, energy change 45 ± 3 kJ/mol
→ C/C=C\C(CO)CSCl.N: Ea = 306 ± 3 kJ/mol, energy change 62 ± 3 kJ/mol
→ C=CCC(CO)CSCl.N: Ea = 316 ± 3 kJ/mol, energy change 70 ± 3 kJ/mol
→ C[C@@H](N)C[C@@H](CO)SCCl: Ea = 334 ± 3 kJ/mol, energy change 4 ± 3 kJ/mol
→ C=O.CC(N)CCCSCl: Ea = 393 ± 3 kJ/mol, energy change 79 ± 3 kJ/mol